Loss of propene: 6 computed examples (electronic energies, gas phase; closed-shell steps only; machine-learned potential, ±0.5 kcal/mol)

(barrier; kcal/mol)
CCCOC(Cl)=C=CO>>C=CC.O=C(Cl)/C=C\O  42
CC(C)NCNCO>>C=CC.NCNCO  71
CC(C)C=C=C=N>>C#CC=N.C=CC  56
C=CCC(=O)S>>C=CC.O=C=S  36
CC(C)CC(=O)S>>C=C(O)S.C=CC  67
CCC=C=C(C)CCC>>C=CC.CC#CCCC  57